Computed reactant, transition state and product (electronic energies, gas phase; machine-learned potential, ±0.7 kcal/mol)

CCOC(C)OC#CS → C=COCC.O=C=CS

19
reactant, positions in Å
C -1.1 -2.4 0.7
C -1.3 -0.9 0.3
O -0.2 -0.2 0.8
C -0.3 1.2 0.6
C 0.9 1.8 1.2
O -0.4 1.5 -0.8
C 0.6 1.1 -1.5
C 1.5 0.7 -2.3
S 2.9 0.3 -3.2
H -2.0 -3.0 0.4
H -1.0 -2.4 1.8
H -0.2 -2.8 0.3
H -2.2 -0.5 0.8
H -1.4 -0.8 -0.7
H -1.2 1.6 1.0
H 1.8 1.4 0.8
H 0.9 1.6 2.3
H 0.9 2.9 1.1
H 2.5 -0.9 -3.6

19
transition state, 28.1 kcal/mol above the reactant
C -2.1 -2.0 1.6
C -1.7 -0.8 0.7
O -0.4 -0.4 1.0
C -0.0 0.8 0.6
C 1.3 1.2 0.6
O -0.4 0.5 -1.7
C 0.7 0.6 -2.2
C 2.0 0.8 -2.2
S 3.3 1.5 -3.0
H -3.1 -2.3 1.4
H -1.9 -1.7 2.6
H -1.4 -2.8 1.4
H -2.4 0.1 1.0
H -1.8 -1.0 -0.3
H -0.8 1.5 0.4
H 1.7 1.0 -0.6
H 2.0 0.5 1.1
H 1.5 2.2 0.7
H 4.1 0.5 -3.0

19
product, -10.6 kcal/mol relative to the reactant
C -1.8 -1.5 1.0
C -1.6 -0.1 0.8
O -0.2 0.2 0.8
C 0.1 1.5 0.8
C 1.3 2.0 1.2
O -0.6 -1.0 -2.1
C 0.5 -0.7 -1.9
C 1.7 -0.2 -1.8
S 2.8 -0.4 -3.2
H -2.9 -1.8 0.9
H -1.4 -1.8 2.0
H -1.3 -2.1 0.2
H -2.1 0.5 1.6
H -2.0 0.3 -0.2
H -0.7 2.2 0.5
H 1.9 0.3 -0.9
H 2.1 1.3 1.6
H 1.5 3.0 1.2
H 3.4 -1.5 -2.8

Bond lengths, start to saddle to product (Å; atoms in order): C4–O6 1.47, 2.35, 4.01; C5–H16 1.09, 1.25, 2.77; C8–H16 3.14, 1.58, 1.08